Easiest reactions found, calculated (gas phase, electronic energies; relative to separate molecules; ±0.8 kcal/mol)

Reactions of NCC1=CNO1.O=CP12=NC1C2

| product | reaction energy (kcal/mol) | barrier (kcal/mol) |
|---|---|---|
| NC[C@]1([C@H]2CP(C=O)N2)C=NO1 | -38.5 | 14.0 |
| N/C=C1\ONC1C(O)P12=NC1C2 | -25.5 | 21.8 |